Easiest reactions found, calculated (gas phase, no zero-point energy; relative to separate molecules)

From C1=C(C2CO2)C1.CNC

| product | barrier (kcal/mol) | reaction energy (kcal/mol) |
|---|---|---|
| [CH2-]/C(=C/[NH+](C)C)C1CO1 | 36.6 ± 2.1 | -10.1 ± 0.6 |